Calculated reactions, lowest barriers found (gas phase, electronic energies; relative to separate molecules; ±0.8 kcal/mol)

reaction, barrier, reaction energy (kcal/mol)
CC/C=C/NO.F[C@]12C[C@H]1C2=S>>CC[C@@H](/C=N\O)S[C@@H]1[C@@H]2C[C@@]21F,31,-30
CC/C=C/NO.F[C@]12C[C@H]1C2=S>>C/C=C/[C@H](NO)[C@]1(S)[C@@H]2C[C@@]21F,34,-13
C#CP1CCC1.C=C1OSC1=C>>C1=C(P2CCC2)CC23O[S+]2[C-]3C1,20,-54
C#CP1CCC1.C=C1OSC1=C>>C1=C(P2CCC2)C[C-]2[S+]3OC23C1,20,-54